Isomers, calculated energies in kcal/mol (gas phase, no zero-point energy; best shapes found; machine-learned potential, ±0.6 kcal/mol)

CCC1(C#N)CN1C < C=NCC(=C=N)CC < CCC12CN1CC2=N < CCC12[CH-][NH+]1CC2=N
0, 14, 18, 67

CC1=C(C=O)SCS1 < C=C1SCS/C1=C/O < OC1CC2=C1SCS2 < C=C=C(C=O)SCS < C=C=C(CO)SC=S
0, 12, 27, 36, 42

C[C@H]1CCO[C@H](N)O[C@@H]1F < C[C@@H](CCOC=N)[C@H](O)F < C[C@@H](CCO)[C@@H](F)OC=N
0, 4, 8

CCC1(Cl)CC=NO1 < CC1(CCl)CC=NO1 < C/C=C(\Cl)C/C=N\O < C/C=C(/Cl)C/C=N\O
0, 1, 14, 16

CC1(C)[C@@]2(O)NNO[C@@]12O < CC(C)=C([O-])/C(O)=[NH+]/NO < CC1(C)C(=O)C1(O)NNO
0, 1, 9

C/C=C(/C)C(N)S[SiH3] < CC[C@]1(C[SiH3])S[C@H]1N ≈ CC[C@]1(C[SiH3])S[C@@H]1N < CC(S)/C(=C\N)C[SiH3] < C/C=C(/C[SiH3])C(N)S < C/C=C(/C[SiH3])C([NH3+])[S-]
0, 10, 10, 13, 17, 37